Easiest reactions found, calculated (gas phase, no zero-point energy; relative to separate molecules; products apart, ions in contact; from a machine-learned potential)

reaction, barrier, reaction energy (kcal/mol)
CC(C)=C1NC1C -> CC1C(=N)C1(C)C | 36.7 ± 2.1 | -3.5 ± 0.5
CC(C)=C1NC1C -> CCN=C=C(C)C | 58.3 ± 0.5 | -10.1 ± 0.5
CC(C)=C1NC1C -> C[C@H]1[C@H]2N1C2(C)C | 67.2 ± 0.6 | +5.7 ± 0.5
CC(C)=C1NC1C -> CC1(C)CCC1=N | 75.3 ± 2.1 | -20.8 ± 0.5
C1OC[C@@H]2N[SiH2][C@H]12 -> C=CC1CO[SiH2]N1 | 52.2 ± 0.6 | -29.5 ± 0.5
C1OC[C@@H]2N[SiH2][C@H]12 -> C1=CCOC1.N=[SiH2] | 56.8 ± 0.5 | +46.6 ± 0.5
C1OC[C@@H]2N[SiH2][C@H]12 -> N[SiH2]C1C=COC1 | 74.1 ± 0.5 | -8.7 ± 0.5
C1OC[C@@H]2N[SiH2][C@H]12 -> C1O[C@H]2C[C@@H]1[SiH2]N2 | 82.5 ± 0.5 | -14.1 ± 0.5
C1OC[C@@H]2N[SiH2][C@H]12 -> C1OCC2[NH2+][SiH2][C-]12 | 89.9 ± 0.5 | +58.0 ± 0.5
C1OC[C@@H]2N[SiH2][C@H]12 -> [SiH2]=NC1CCOC1 | 101.5 ± 0.5 | +28.2 ± 0.5
CCC(C)(O)/C(=C/O)CCP -> C=C(CO)C(C)(O)CC.C=P | 49.6 ± 0.8 | +28.9 ± 0.8
CCC(C)(O)/C(=C/O)CCP -> C=C(C=O)C(C)(O)CC.CP | 65.6 ± 0.8 | +9.4 ± 0.8
CCC(C)(O)/C(=C/O)CCP -> C.CCC(=O)/C(=C/O)CCP | 81.5 ± 0.8 | +2.2 ± 0.8
CCC(C)(O)/C(=C/O)CCP -> CC.CC(=O)/C(=C/O)CCP | 82.9 ± 0.8 | +3.8 ± 0.8
OC=C=C=CP -> OC=C=C1CP1 | 42.9 ± 0.4 | 0.0 ± 0.4
OC=C=C=CP -> OC=C=CC=P | 49.9 ± 0.4 | -7.6 ± 0.4
CCO/C(CC(N)O)=N/C -> CCO/C(CC=O)=N/C.N | 42.7 ± 0.7 | +12.2 ± 0.7
CCO/C(CC(N)O)=N/C -> CCO/C(CC=N)=N/C.O | 57.6 ± 0.7 | +14.1 ± 0.7
COC(C)([O-])CBr -> COC1(C)CO1.[Br-] | 6.5 ± 0.6 | -10.2 ± 0.5
COC(C)([O-])CBr -> CCC(=O)OC.[Br-] | 24.1 ± 0.5 | -50.0 ± 0.6
COC(C)([O-])CBr -> COC(C)=O.[CH2-]Br | 28.8 ± 0.5 | +26.9 ± 0.5
COC(C)([O-])CBr -> COC(C)(O)[CH-]Br | 42.8 ± 0.5 | +29.6 ± 0.5
COC(C)([O-])CBr -> [CH2-]C(O)(CBr)OC | 48.9 ± 0.5 | +37.8 ± 0.5
COC(C)([O-])CBr -> COC1(O)CC1.[Br-] | 50.6 ± 0.5 | -11.7 ± 0.5
C=C1NCC(=O)C(=O)N1 -> C=C1N=C(O)C(=O)CN1 | 45.3 ± 0.6 | +7.3 ± 0.7
C=C1NCC(=O)C(=O)N1 -> CC1=NCC(=O)C(=O)N1 | 56.1 ± 0.6 | -11.2 ± 0.6
C=C1NCC(=O)C(=O)N1 -> CC1=NC(=O)C(=O)CN1 | 56.9 ± 0.6 | -3.4 ± 0.7
C=C1NCC(=O)C(=O)N1 -> C=C1N=C([O-])C(=O)C[NH2+]1 | 67.7 ± 0.6 | +39.9 ± 0.6
C=C1NCC(=O)C(=O)N1 -> C=NC(=C)NC(=O)C=O | 82.8 ± 2.1 | +16.4 ± 0.7
N[C@H]1N[C@H]1Br.O=C(O)OCO -> C=O.N[C@@H](Br)[C@H](N)OC(=O)O | 20.2 ± 0.8 | -20.9 ± 0.8